Calculated reactions, lowest barriers found (gas phase, no zero-point energy; reactants and products apart; ±2 kJ/mol)

# C=C1OC1(C)C.N/N=C(\N)CCl
  CC1(C)OC1(C)N(N)C(=N)CCl   barrier 152 kJ/mol   energy change -106 kJ/mol
  CC1(C)O[C@@]1(C)[C@H](Cl)/C(N)=N/N   barrier 319 kJ/mol   energy change -131 kJ/mol


# C#C/C(N=C)=C(/N)O
  C=C=C(N=C)C(N)=O   barrier 172 kJ/mol   energy change -49 kJ/mol
  C#CC1=NCC1(N)O   barrier 227 kJ/mol   energy change 78 kJ/mol
  C#CC(=C=N)N=C.O   barrier 310 kJ/mol   energy change 153 kJ/mol


# C=CCC(C)(O)O/C(O)=C/C
  C=CCC(C)=O.CCC(=O)O   barrier 93 kJ/mol   energy change -80 kJ/mol
  C[C@@H]1CCC[C@@](C)(O)OC1=O   barrier 158 kJ/mol   energy change -173 kJ/mol


# C/C=C(\C)N(CC)C(=S)CN
  CCN1C(=S)CNC1(C)CC   barrier 220 kJ/mol   energy change -90 kJ/mol